Loss of propene, calculated (gas phase, no zero-point energy; products apart; closed-shell steps only; from a machine-learned potential)

barrier, reaction energy in kcal/mol
- CC1COCCO[SiH2]1 → C1CO[SiH2]O1.C=CC: 35.5 ± 0.6, -7.0 ± 0.6
- C=C(Cl)C(C)(CO)C(C)C → C/C(Cl)=C(\C)CO.C=CC: 74.1 ± 2.1, 22.5 ± 0.7
- CC[C@@H](C(C)C)[Si@H](C)O → C=CC.CCC[SiH](C)O: 105.4 ± 0.6, 20.9 ± 0.6
- C=C(Cl)C(C)(CO)C(C)C → C/C(Cl)=C(/C)CO.C=CC: 61.3 ± 0.7, 22.6 ± 0.7
- C=CCC/C=C(\N)OC(=C)C → C=CC.C=CC(=N)OC(=C)C: 63.3 ± 2.1, 13.4 ± 0.8
- CC#CC(N)(CCC)N(C)S → C=CC.CC=C=C(N)N(C)S: 63.5 ± 0.8, 23.9 ± 0.8